Calculated reactions, lowest barriers found (gas phase, electronic energies; products apart; closed-shell steps only)

From Br[C@@H]1CN[C@@]2(NO2)S1
  [O-]NC1=[NH+]CC(Br)S1   reaction energy -8.1 ± 0.6 kcal/mol; Ea = 27.1 ± 0.6 kcal/mol  (ring opening)
  N=C1NCC(Br)SO1   reaction energy -38.2 ± 0.6 kcal/mol; Ea = 29.8 ± 2.1 kcal/mol
  O=C1NCC(Br)SN1   reaction energy -62.4 ± 0.6 kcal/mol; Ea = 31.6 ± 2.1 kcal/mol

From COCC(=N)N
  C=C(N)N.C=O   reaction energy 17.4 ± 0.4 kcal/mol; Ea = 62.3 ± 0.4 kcal/mol  (loss of formaldehyde)
  COC=C(N)N   reaction energy 9.9 ± 0.4 kcal/mol; Ea = 64.4 ± 0.4 kcal/mol  ([1,3] hydrogen shift)
  COCC#N.N   reaction energy 12.8 ± 0.4 kcal/mol; Ea = 66.5 ± 0.4 kcal/mol  (loss of ammonia)
  CO.NC1=NC1   reaction energy 42.0 ± 0.4 kcal/mol; Ea = 83.3 ± 0.4 kcal/mol  (loss of methanol)
  COC.N=C=N   reaction energy 24.2 ± 0.4 kcal/mol; Ea = 100.2 ± 0.4 kcal/mol

From C=C=C(O)C(OC#N)OC=C
  C=C(CC=O)/C(O)=C/OC#N   reaction energy -31.4 ± 0.8 kcal/mol; Ea = 32.7 ± 0.8 kcal/mol  ([3,3] sigmatropic shift)
  C=C=C1O[C@@H](C)O[C@@H]1OC#N   reaction energy -18.7 ± 0.8 kcal/mol; Ea = 49.7 ± 0.8 kcal/mol
  C#C.C=C=C(O)C(O)OC#N   reaction energy 27.9 ± 0.8 kcal/mol; Ea = 84.3 ± 0.8 kcal/mol  (loss of acetylene)

From ClC1=C=NCN1CBr
  C=N[C]/C(Cl)=N/CBr   reaction energy -15.6 ± 0.6 kcal/mol; Ea = 14.3 ± 0.6 kcal/mol  (ring opening)

From C=C(B(N)N)C(C)=N
  CC1=C(B(N)N)CN1   reaction energy 16.5 ± 0.6 kcal/mol; Ea = 46.7 ± 0.6 kcal/mol  (ring closure (ring of 4))
  CC1(B(N)N)CC1=N   reaction energy 21.9 ± 0.6 kcal/mol; Ea = 72.7 ± 2.1 kcal/mol
  CCC(=C=N)B(N)N   reaction energy 6.1 ± 0.6 kcal/mol; Ea = 93.2 ± 0.6 kcal/mol  ([1,3] shift of a group)
  C=CB(N)N.CC#N   reaction energy 9.5 ± 0.6 kcal/mol; Ea = 98.5 ± 0.6 kcal/mol
  C.C=C(C#N)B(N)N   reaction energy 2.8 ± 0.6 kcal/mol; Ea = 98.7 ± 0.6 kcal/mol  (loss of methane)

From CCC(C(=O)OC)C(C)(C)C
  C=C.CO/C(O)=C\C(C)(C)C   reaction energy 55.9 ± 0.4 kcal/mol; Ea = 73.0 ± 0.5 kcal/mol  (loss of ethylene)
  CC/C(=C(/O)OC)C(C)(C)C   reaction energy 32.9 ± 0.4 kcal/mol; Ea = 81.8 ± 0.5 kcal/mol  ([1,3] hydrogen shift)
  CCC(=C=O)C(C)(C)C.CO   reaction energy 41.7 ± 0.4 kcal/mol; Ea = 85.1 ± 0.5 kcal/mol  (loss of methanol)